Isomers, calculated energies in eV (electronic energies, gas phase; best shapes found)

C/C(=C\C=S)OC(C)C < C/C(=C/C=S)OC(C)C < CC(=C=CS)OC(C)C
0.00, 0.11 ± 0.03, 0.91 ± 0.03

C=C1OC/C(=N/C2CS2)O1 < C#CN(CC(=O)O)C1CS1 < C=C(O)O/C=C/N=C\C=S < C=C(O)OC=C=NC1CS1 < C=C(O)OC=C=[N+]=CC[S-]
0.00, 0.56 ± 0.03, 0.86 ± 0.03, 1.47 ± 0.03, 3.70 ± 0.09